Computed reactions and their energies (gas phase, no zero-point energy; reactants and products apart; closed-shell steps only; from a machine-learned potential, ±0.6 kcal/mol)

reactant: C=C(C)C(C)(O)C(=C)P
product: C#CP.CC(C)=C(C)O
reaction energy: +31 kcal/mol

reactant: C=C(C)C(C)(O)C(=C)P
product: C=C1CC[C@@H](P)[C@]1(C)O
reaction energy: -16 kcal/mol

reactant: C=C(C)C(C)(O)C(=C)P
product: C=C(C)C(=C)C(=C)P.O
reaction energy: +10 kcal/mol

reactant: C=C(C)C(C)(O)C(=C)P
product: C=C1CC[C@@H](P)[C@@]1(C)O
reaction energy: -17 kcal/mol

reactant: C=C(C)C(C)(O)C(=C)P
product: C=C(C)[C@@]1(C)C[C@]1(O)P
reaction energy: +8 kcal/mol

reactant: C=C(C)C(C)(O)C(=C)P
product: C=C(P)C(C)=O.C=CC
reaction energy: +9 kcal/mol


reactant: NC1CN=C1C(O)O
product: C=N/C(=C/N)C(O)O
reaction energy: -6 kcal/mol

reactant: NC1CN=C1C(O)O
product: C=N/C(=C\N)C(O)O
reaction energy: -10 kcal/mol

reactant: NC1CN=C1C(O)O
product: NC1CN=C1C=O.O
reaction energy: +11 kcal/mol

reactant: NC1CN=C1C(O)O
product: OC(O)[C@@]12NC[C@@H]1N2
reaction energy: +18 kcal/mol

reactant: NC1CN=C1C(O)O
product: NC1C=NC1.O=CO
reaction energy: +5 kcal/mol


reactant: CC12CC(=NCO1)CCO2
product: C=NC(=C)CCOC(C)=O
reaction energy: -11 kcal/mol

reactant: CC12CC(=NCO1)CCO2
product: C=C1CC(CCO)=NCO1
reaction energy: -1 kcal/mol

reactant: CC12CC(=NCO1)CCO2
product: C=C1C/C(=N\CO)CCO1
reaction energy: +1 kcal/mol

reactant: CC12CC(=NCO1)CCO2
product: C=CC1=NCOC(C)(O)C1
reaction energy: -13 kcal/mol


reactant: CC1=CC1NN.Cn1onc(N)c1=N
product: CC1=CC1NN.Cn1o[nH]c(=N)c1=N
reaction energy: +18 kcal/mol